Computed barriers and reaction energies (gas phase, electronic energies; reactants and products apart; closed-shell steps only; ±0.8 kcal/mol)

CCC[C:1](N)(CN)[C:2](C)(C)[SH:3] → CCC[CH:1](N)CN.C[C:2](C)=[S:3] (fragmentation): broken C1–C2, S3–H4; formed C1–H4; barrier 68.7 kcal/mol, ΔE 14.9 kcal/mol

CCC[C:1](CN)([NH2:2])[C:3](C)(C)S → CCC[C:1](CN)=[NH:2].C[CH:3](C)S (fragmentation): broken C1–C3, N2–H4; formed C3–H4; barrier 93.0 kcal/mol, ΔE 12.4 kcal/mol

CCC[C:1](C(C)(C)S)([NH2:2])[CH2:3]N → CCC[C:1](C(C)(C)S)=[NH:2].N[CH3:3] (loss of methylamine): broken C1–C3, N2–H4; formed C3–H4; barrier 95.7 kcal/mol, ΔE 12.4 kcal/mol

CC[CH2:1][C:2](N)(C(C)(C)S)[CH2:3]N → CC(C)(S)/[C:2](N)=[CH:3]/N.CC[CH3:1] (fragmentation): broken C1–C2, C3–H4; formed C1–H4; barrier 97.0 kcal/mol, ΔE 9.9 kcal/mol

CC[CH2:1][C:2](CN)(C(C)(C)S)[NH2:3] → CC(C)(S)[C:2](CN)=[NH:3].CC[CH3:1] (fragmentation): broken C1–C2, N3–H4; formed C1–H4; barrier 97.7 kcal/mol, ΔE 10.9 kcal/mol

* * *

C1OC(=[O:2])C1=[CH2:1].C[C@H]1CS[C@@H:3]1Br → C[C@H]1CS[C@@:3]1(Br)[CH2:1]C1=C([OH:2])OC1 (addition): broken C3–H4; formed C1–C3, O2–H4; barrier 69.5 kcal/mol, ΔE 1.5 kcal/mol

C1OC(=[O:2])C1=[CH2:1].C[C@@H]1[C@@H](Br)S[CH2:3]1 → C[C@@H]1[C@@H](Br)S[C@@H:3]1[CH2:1]C1=C([OH:2])OC1 (addition): broken C3–H4; formed C1–C3, O2–H4; barrier 71.2 kcal/mol, ΔE 3.1 kcal/mol

Br[C@H]1SC[C@@H]1[CH3:3].C1OC(=[O:2])C1=[CH2:1] → Br[C@H]1SC[C@@H]1[CH2:3][CH2:1]C1=C([OH:2])OC1 (addition): broken C3–H4; formed C1–C3, O2–H4; barrier 73.9 kcal/mol, ΔE 5.8 kcal/mol

* * *

C[C@H](ON)[C@@H](C#N)[C@:1](C)([NH2:2])[OH:3] → C[C@H](ON)[C@@H](C#N)[C:1](C)=[O:3].[NH3:2] (loss of ammonia): broken C1–N2, O3–H4; formed N2–H4; barrier 41.6 kcal/mol, ΔE 9.5 kcal/mol

C[C@H:1]([O:2][NH2:3])[C@@H:4](C#N)[C@:5](C)(N)[OH:6] → C/[CH:1]=[CH:4]\C#N.C[C:5](N)=[O:6].[O-:2][NH3+:3] (fragmentation): broken C1–O2, C4–C5, O6–H7; formed N3–H7; barrier 42.3 kcal/mol, ΔE 40.7 kcal/mol

C[C@H](ON)[C@@H:1](C#N)[C@@:2](C)(O)[NH2:3] → CC(ON)/[C:1](C#N)=[C:2](/C)O.[NH3:3] (loss of ammonia): broken C1–H4, C2–N3; formed N3–H4; barrier 56.1 kcal/mol, ΔE 12.9 kcal/mol

C[C@H](ON)[C@@H](C#N)[C@:1](C)([NH2:2])[OH:3] → C[C@H](ON)[C@@H](C#N)[C:1](C)=[NH:2].[OH2:3] (loss of water): broken C1–O3, N2–H4; formed O3–H4; barrier 60.9 kcal/mol, ΔE 13.4 kcal/mol

C[C@H](ON)[C@@H](C#N)[C@@:1](N)([CH3:2])[OH:3] → C[C@H](ON)[C@@H](C#N)[C:1](N)=[O:3].[CH4:2] (loss of methane): broken C1–C2, O3–H4; formed C2–H4; barrier 87.8 kcal/mol, ΔE -2.9 kcal/mol

C[C@H](ON)[C@H]([C@@](C)(O)[NH2:3])[C:1]#[N:2] → C[C@H](ON)[C@@H]1[C@@](C)(O)[NH:3][C:1]1=[NH:2] (rearrangement): broken N3–H4; formed C1–N3, N2–H4; barrier 95.9 kcal/mol, ΔE 15.2 kcal/mol

* * *

CO/[N:1]=[CH:2]/CCB(O)[NH2:3] → CO[NH:1][CH:2]1CCB(O)[NH:3]1 (rearrangement): broken N3–H4; formed N1–H4, C2–N3; barrier 67.2 kcal/mol, ΔE 0.5 kcal/mol

CO/[N:1]=C/[CH2:2]CB(N)O → CO[NH:1]/C=[CH:2]/CB(N)O ([1,3] hydrogen shift): broken C2–H3; formed N1–H3; barrier 74.8 kcal/mol, ΔE 11.7 kcal/mol

CO/N=C/[CH2:1][CH2:2][B:3](N)O → CO/N=C/[CH:1]=[CH2:2].N[BH:3]O (fragmentation): broken C1–H4, C2–B3; formed B3–H4; barrier 79.1 kcal/mol, ΔE 28.5 kcal/mol

CO/N=C/C[CH2:1][B:2](O)[NH2:3] → CO/N=C/C[CH3:1].O[B:2]=[NH:3] (fragmentation): broken C1–B2, N3–H4; formed C1–H4; barrier 88.7 kcal/mol, ΔE 44.5 kcal/mol